Lowest calculated barriers found (gas phase, no zero-point energy; relative to separate molecules; products apart, ions in contact; closed-shell steps only; from a machine-learned potential)

C=C1O[C@@H]2[C@@H](CF)[C@@H]2S1
→ CC(=O)SC1C=C1CF: energy change 12.6 ± 0.6 kcal/mol, barrier 62.1 ± 0.6 kcal/mol
→ C=C1O[C@@H]2C(=C)[C@@H]2S1.F: energy change 23.8 ± 0.6 kcal/mol, barrier 72.4 ± 0.6 kcal/mol  (loss of hydrogen fluoride)
→ C=C(S)OC1C=C1CF: energy change 39.6 ± 0.7 kcal/mol, barrier 79.8 ± 0.7 kcal/mol
→ C=C(O)SC1C=C1CF: energy change 32.0 ± 0.6 kcal/mol, barrier 85.0 ± 0.7 kcal/mol
→ C#CS[C@@H]1[C@H](O)[C@H]1CF: energy change 28.6 ± 0.6 kcal/mol, barrier 85.7 ± 0.7 kcal/mol
→ C=C=[O+][C@H]1[C@@H]([S-])[C@@H]1CF: energy change 81.9 ± 2.1 kcal/mol, barrier 87.4 ± 2.1 kcal/mol  (ring opening)

CC/C(Cl)=C(\C)CC(N)O
→ CC/C(Cl)=C(\C)CC=O.N: energy change 11.3 ± 0.7 kcal/mol, barrier 41.2 ± 0.7 kcal/mol  (loss of ammonia)
→ C=C(C)C(Cl)CC.NC=O: energy change 1.0 ± 0.7 kcal/mol, barrier 44.9 ± 0.7 kcal/mol
→ CC/C(Cl)=C(\C)CC=N.O: energy change 13.2 ± 0.7 kcal/mol, barrier 53.9 ± 0.7 kcal/mol  (loss of water)
→ CC/C(Cl)=C(C)/C=C\N.O: energy change 13.4 ± 0.7 kcal/mol, barrier 59.6 ± 0.7 kcal/mol  (loss of water)
→ CCC(Cl)=C(C)C.NC=O: energy change 0.3 ± 0.7 kcal/mol, barrier 64.0 ± 0.7 kcal/mol
→ CC=C=C(C)CC(N)O.Cl: energy change 29.1 ± 0.7 kcal/mol, barrier 65.7 ± 0.7 kcal/mol  (loss of hydrogen chloride)
→ CC[C@@H](Cl)[C@]1(C)C[C@@H](N)O1: energy change 4.1 ± 0.7 kcal/mol, barrier 71.3 ± 0.7 kcal/mol
→ C.C=C(Cl)C(=C)CC(N)O: energy change 21.3 ± 0.7 kcal/mol, barrier 83.0 ± 2.1 kcal/mol  (loss of methane)

N#CC1ONS1.O=C(F)C(=O)C1=NOS1
→ N#CC([S-])ONC(=O)C1=NOS1.[O+]#CF: energy change 24.1 ± 2.3 kcal/mol, barrier 36.9 ± 2.3 kcal/mol
→ O=C(C1=NOS1)C(O)(F)N=C=C1ONS1: energy change 17.7 ± 1.1 kcal/mol, barrier 38.3 ± 1.1 kcal/mol  (addition)